[1,2] hydrogen shift, calculated (gas phase, electronic energies; closed-shell steps only; ±3 kJ/mol)

(reaction energy; kJ/mol)
CCC1(C)NC=NN1C>>CCC1(C)N[C]NN1C  117
CB1CNNC(F)(ON)C1>>C[B-]1=C[NH2+]NC(F)(ON)C1  113
CCOC1C=CN(C)C1>>CCOC1C[C]N(C)C1  105
CN(/C=C/[SiH3])Cc1cccs1>>C[NH+](/C=C/[SiH3])[CH-]c1cccs1  247
C=C(CC)C(C#CN)NC>>C=C(CC)/C(=C\[C]N)NC  2
CN(C)/C=C\Br>>CN(C)[C]CBr  108
CC1=CSC(O)CC1>>C[C@H]1[C]S[C@@H](O)CC1  206
CCC1=C(C(=O)F)SC1>>CCC1=C[SH+]/C1=C(\[O-])F  187
CN(C)/C=C/C1CO1>>CN(C)/C=C/C1[CH-][OH+]1  264
CN(C)/C=C/OC(F)(F)F>>[CH2-][NH+](C)/C=C/OC(F)(F)F  282